Substituent effects on [R]C(C)=N ([1,3] hydrogen shift), calculated (gas phase, electronic energies; closed-shell steps only; lowest routes found; from a machine-learned potential)

R = fluoromethyl: CC(=N)CF → C=C(N)CF

barrier, kcal/mol
CC(=N)N(C)C → C=C(N)N(C)C: 62.4 ± 0.4
CC(=N)P(C)C → C=C(N)P(C)C: 65.0 ± 0.4
CC(=N)N → C=C(N)N: 65.2 ± 0.3
CC(=N)[SiH3] → C=C(N)[SiH3]: 65.6 ± 0.3
CC(=N)c1ccccc1 → C=C(N)c1ccccc1: 65.7 ± 0.6
CC(=N)C(C)(C)C → C=C(N)C(C)(C)C: 65.9 ± 0.5
CC(=N)C1CC1 → C=C(N)C1CC1: 66.1 ± 0.5
CC(=N)c1cccs1 → C=C(N)c1cccs1: 66.5 ± 0.6
CC(=N)c1ccc(C#N)cc1 → C=C(N)c1ccc(C#N)cc1: 66.8 ± 0.8
CC(=N)C(C)C → C=C(N)C(C)C: 66.8 ± 0.4
CC(=N)c1ccncc1 → C=C(N)c1ccncc1: 66.8 ± 0.6
C=CC(C)=N → C=CC(=C)N: 67.0 ± 0.3
CC(=N)CN → C=C(N)CN: 67.1 ± 0.3
CC#CC(C)=N → C=C(N)C#CC: 67.4 ± 0.4
CC(C)=N → C=C(C)N: 67.5 ± 0.3
CC(=N)C1CCC1 → C=C(N)C1CCC1: 67.5 ± 0.5
CC(=N)CF → C=C(N)CF: 67.6 ± 0.3
C#CC(C)=N → C#CC(=C)N: 67.9 ± 0.3
C=C(C)C(C)=N → C=C(C)C(=C)N: 67.9 ± 0.4
CCC(C)=N → C=C(N)CC: 67.9 ± 0.3
CC=N → C=CN: 68.4 ± 0.2
CC(=N)C#N → C=C(N)C#N: 69.2 ± 0.4
CC(=N)OC(C)=O → C=C(N)OC(C)=O: 69.6 ± 0.5
CC(=N)C(=O)O → C=C(N)C(=O)O: 70.1 ± 0.4
CC(=N)CCO → C=C(N)CCO: 70.1 ± 0.4
COCC(C)=N → C=C(N)COC: 70.3 ± 0.4
CC(=N)CC#N → C=C(N)CC#N: 70.6 ± 0.4
CC(=N)C(F)(F)F → C=C(N)C(F)(F)F: 71.2 ± 0.5
CC(=N)OC(F)(F)F → C=C(N)OC(F)(F)F: 71.5 ± 0.6
COC(C)=N → C=C(N)OC: 71.8 ± 0.3
CC(=N)B(O)O → C=C(N)B(O)O: 72.3 ± 0.4
CC(=N)O → C=C(N)O: 73.1 ± 0.3
CC(=N)F → C=C(N)F: 73.8 ± 0.3